Isomers, calculated energies in kJ/mol (gas phase, no zero-point energy; best shapes found; machine-learned potential)

C[C@@H]1CCN[C@]1(C)C(=O)O < C[C@@H]1C(=O)ONCC[C@@H]1C < C[C@@H]1CCN2O[C@H](O)[C@]12C < CC1=C(O)ONCCC1C < CC(=C=O)C(C)CCNO
0, 162 ± 3, 257 ± 3, 261 ± 3, 298 ± 3

---

FC1=CC(F)CC1 < CCC=C=C(F)F < CCC(F)=C=CF < CCC(F)C#CF
0, 147 ± 2, 148 ± 2, 210 ± 2

---

C=C(C)C(=O)C1CCC1 < C/C=C/C(=O)C1CCC1 < C=CC(C)C(=O)C1CC1 < C=CCC(=O)C1CCC1 < O=C(C1CCC1)C1CC1 < C=CC/C=C(\O)C1CC1
0, 1 ± 2, 10 ± 2, 19 ± 2, 27 ± 2, 70 ± 2

---

CS(=O)c1c[nH]c2ccccc12 < C[S+](O)[c-]1cnc2ccccc21 < CS/C(C=N)=C1/C=CC=CC1=O < [CH2-][S+](O)c1c[nH]c2ccccc12
0, 97 ± 4, 104 ± 4, 118 ± 4

---

C=N[C@@H](C)[C@]1(S)CO1 < C/C(=C\CO)N1CS1 < C[C@@H]([C@@H]1CO1)N1CS1
0, 19 ± 2, 61 ± 2

---

C[C@@H]1NPC[C@H]1O < CPNC(C)C=O < CCNPCC=O < C=CC(O)CPN < C[C@H](N)[C@H](O)C=P < CC1[NH2+]PC[C-]1O
0, 36 ± 2, 40 ± 2, 58 ± 2, 95 ± 2, 302 ± 2

---

CC#CC(=O)/N=C/C < C=C=C/C(O)=N\C=C < C=C=C1C(O)=NC1C < C=C=C=C(O)/N=C/C < CC1CC#CC(O)=N1
0, 26 ± 2, 51 ± 2, 88 ± 2, 116 ± 2

---

C[C@@]1(F)N(N)[C][C@@H](O)P1N < NP[C@@]1(F)C[C@H](O)[C]N1N < C[C@@]1(F)PN[C@@H](O)[C]N1N < CC(F)(PN)[N+](N)=C=C[O-] < CC(F)(PN)N(N)C#CO < CC(F)([P-]N)[N+](N)=C=CO
0, 13 ± 3, 38 ± 3, 58 ± 3, 91 ± 3, 171 ± 9

---

BO/C(=C\C)C(=C)Cl < B/C=C(Cl)/C(O)=C\C < C=CC12[OH+][BH-]1CC2Cl < BC/C(Cl)=C(\O)C=C < C=C[C@@H](O)[C@@]1(Cl)BC1
0, 125 ± 2, 129 ± 2, 130 ± 2, 207 ± 2

---

CNC(CCF)C(=N)F < CN[C@@H]1C[C@H](F)[C@@]1(N)F < C[NH2+][CH-]CC(F)C(=N)F
0, 10 ± 3, 228 ± 3